Ring opening: 6 computed examples (electronic energies, gas phase; from a machine-learned potential)

(reaction energy; kJ/mol)
C=C(C)C1(CCl)OC=C1Cl>>C=C(C)/C(CCl)=C(/Cl)C=O  -102 ± 3
CSC1(CBr)CNS1>>C/[S+]=C(\CBr)CN[S-]  87 ± 9
CCOC1(C)CC=C1C>>C=C/C(C)=C(\C)OCC  -31 ± 2
O=CC1ON=C1Cl>>O=C/C=C(/Cl)N=O  15 ± 2
CN1NC1(C)C(F)=S>>C/N=[NH+]\C(C)=C(/F)[S-]  -11 ± 2
CC[C@@]1(F)N[Si@@H]1O>>CC[C-](F)/[NH+]=[SiH]\O  74 ± 2